Calculated barriers (gas phase, no zero-point energy; relative to separate molecules; closed-shell steps only; from a machine-learned potential)

C1=CCC=C1.CC#CCN=[N+]=[N-]
→ CC#CCN1N=N[C@H]2C=CC[C@H]21: barrier 0.84 ± 0.04 eV  ([3+2] cycloaddition)
→ CC#CCN1[C@H]2C=C[C@H](C2)[N+]1=[N-]: barrier 1.91 ± 0.04 eV  ([4+2] cycloaddition)

C/C=C\OC#CO
→ C=C/C=[O+]\[C-]=C\O: barrier 1.90 ± 0.01 eV  ([1,6] hydrogen shift)
→ CCC1OC1=C=O: barrier 2.37 ± 0.01 eV

C=CC(C)CSCC
→ C=CC(=C)C.CCS: barrier 3.01 ± 0.03 eV
→ C=C.C=CC(C)CS: barrier 3.30 ± 0.03 eV  (loss of ethylene)
→ C/C=C/CCC.C=S: barrier 3.44 ± 0.09 eV
→ C[C@@H]1[C@@H](C)CS[C@H]1C: barrier 3.69 ± 0.03 eV
→ C[C@H]1CC[C@@H](C)SC1: barrier 4.22 ± 0.03 eV

CCOC(CC)/N=C/Cl
→ CC/C=N/CCl.CC=O: barrier 2.07 ± 0.03 eV  (loss of acetaldehyde)
→ C=C.CCO/C=N\CCl: barrier 2.56 ± 0.03 eV  (loss of ethylene)
→ CC/C=N\[C]Cl.CCO: barrier 2.64 ± 0.03 eV  (loss of ethanol)
→ C=C.CCC(O)/N=C/Cl: barrier 3.08 ± 0.03 eV  (loss of ethylene)
→ CC/N=C\Cl.CCC=O: barrier 3.30 ± 0.03 eV
→ CC/C(Cl)=N\C(O)CC: barrier 4.18 ± 0.03 eV

C=CC=C.C[Si](C)(C)CS
→ C/C=C\CSC[Si](C)(C)C: barrier 1.55 ± 0.03 eV  (addition)
→ C/C=C\CC[Si](C)(C)CS: barrier 2.42 ± 0.09 eV  (addition)
→ C=CCCSC[Si](C)(C)C: barrier 2.56 ± 0.03 eV  (addition)

CC(=O)NCS.N
→ CC(N)(O)NCS: barrier 1.89 ± 0.02 eV  (addition)
→ CC(N)=O.NCS: barrier 2.18 ± 0.02 eV